Computed reactions and their energies (gas phase, no zero-point energy; relative to separate molecules; products apart, ions in contact; closed-shell steps only; from a machine-learned potential)

Reactant: C[C@]1(N=N)CC[C@@H](F)N1
Product: CC1(N=N)CCC=N1.F
Reaction energy: 0.67 ± 0.03 eV

Reactant: C[C@]1(N=N)CC[C@@H](F)N1
Product: CC1(N=N)CC=CN1.F
Reaction energy: 0.76 ± 0.03 eV

Reactant: C[C@]1(N=N)CC[C@@H](F)N1
Product: C=C(CCC(N)F)N=N
Reaction energy: 0.69 ± 0.03 eV

* * *

Reactant: C/C=C(\F)C#N.CCN/N=C\O
Product: C/C=C(\F)C(=N)N(C=O)NCC
Reaction energy: -0.81 ± 0.04 eV

Reactant: C/C=C(\F)C#N.CCN/N=C\O
Product: C/C=C(\F)C(=N)N(CC)/N=C\O
Reaction energy: -0.67 ± 0.04 eV

* * *

Reactant: CN/C=N/N.COCC(=S)S
Product: COCC(S)(S)N(C)/C=N/N
Reaction energy: -0.31 ± 0.03 eV

Reactant: CN/C=N/N.COCC(=S)S
Product: CN[C@H](N=N)S[C@@H](S)COC
Reaction energy: -0.09 ± 0.03 eV

* * *

Reactant: CN1C[C@]2(N)C[C@]12C
Product: C/N=C(\C)C1(N)CC1
Reaction energy: -0.66 ± 0.02 eV

Reactant: CN1C[C@]2(N)C[C@]12C
Product: C=C1CC1(N)CNC
Reaction energy: 0.21 ± 0.02 eV

Reactant: CN1C[C@]2(N)C[C@]12C
Product: CN1CC(=N)C1(C)C
Reaction energy: -0.68 ± 0.02 eV

* * *

Reactant: NCOC(F)(Br)C(N)=O
Product: N=C(O)C(F)(Br)OCN
Reaction energy: 0.52 ± 0.03 eV

Reactant: NCOC(F)(Br)C(N)=O
Product: N.O=C1NCOC1(F)Br
Reaction energy: 0.50 ± 0.03 eV

Reactant: NCOC(F)(Br)C(N)=O
Product: N/C(O)=C(\F)Br.NC=O
Reaction energy: 1.12 ± 0.03 eV

* * *

Reactant: CC=C=NC=O.S=C1C=NS1
Product: C=C/C(=N\C=O)C1NSC1=S
Reaction energy: -1.55 ± 0.03 eV

Reactant: CC=C=NC=O.S=C1C=NS1
Product: CC#CN(C=O)C1NSC1=S
Reaction energy: -0.96 ± 0.03 eV

* * *

Reactant: CN=C=C=NSC
Product: C/N=C\C#N.C=S
Reaction energy: -0.85 ± 0.02 eV

Reactant: CN=C=C=NSC
Product: C=N[C]/C=N/SC
Reaction energy: 0.15 ± 0.02 eV

Reactant: CN=C=C=NSC
Product: C=NC=C=NSC
Reaction energy: -0.58 ± 0.02 eV

* * *

Reactant: FC1=CNNC1
Product: C=C(F)[CH-][NH+]=N
Reaction energy: 0.53 ± 0.02 eV

Reactant: FC1=CNNC1
Product: FC1C=[NH+][N-]C1
Reaction energy: 0.10 ± 0.02 eV

Reactant: FC1=CNNC1
Product: FC1=C[N-][NH2+]C1
Reaction energy: 1.30 ± 0.02 eV

Reactant: FC1=CNNC1
Product: FC1[C]NNC1
Reaction energy: 0.98 ± 0.02 eV

Reactant: FC1=CNNC1
Product: Fc1cn[nH]c1.[H][H]
Reaction energy: -0.18 ± 0.02 eV

* * *

Reactant: C=C[C@H]1C(=O)[C@H](C)[C@@H]2C[Si@H]12
Product: C[C@@H]1CC[Si@@]23C[C@@H]2[C@H]3C1=O
Reaction energy: -0.11 ± 0.03 eV

Reactant: C=C[C@H]1C(=O)[C@H](C)[C@@H]2C[Si@H]12
Product: C=CC1=C(O)[C@H](C)[C@@H]2C[Si@H]12
Reaction energy: 0.14 ± 0.03 eV

Reactant: C=C[C@H]1C(=O)[C@H](C)[C@@H]2C[Si@H]12
Product: C[C@@H]1[C@@H]2C[Si@@H]2C2=CCO[C@H]21
Reaction energy: 0.28 ± 0.03 eV

* * *

Reactant: COC1=N[C@H](C)C[C@@H]1SC
Product: C=S.COC1=CCC(C)N1
Reaction energy: 1.92 ± 0.03 eV

Reactant: COC1=N[C@H](C)C[C@@H]1SC
Product: CS[C@H]1C[C@@H](C)N(C)C1=O
Reaction energy: -0.86 ± 0.03 eV

Reactant: COC1=N[C@H](C)C[C@@H]1SC
Product: C=CCC(SC)C(=N)OC
Reaction energy: 0.67 ± 0.03 eV

Reactant: COC1=N[C@H](C)C[C@@H]1SC
Product: C/C=N/C(OC)=C(\C)SC
Reaction energy: 1.06 ± 0.03 eV

* * *

Reactant: CC(=N)CCO.NC1=C(C=O)ON1
Product: CC(=N)CCO.N=C1NO/C1=C/O
Reaction energy: 0.03 ± 0.04 eV

Reactant: CC(=N)CCO.NC1=C(C=O)ON1
Product: C/C(CCO)=N/C1(N)NO/C1=C/O
Reaction energy: -0.30 ± 0.04 eV

Reactant: CC(=N)CCO.NC1=C(C=O)ON1
Product: C[C@]1(CCO)N[C@@]2(N)NOC2=CO1
Reaction energy: -0.27 ± 0.04 eV

Reactant: CC(=N)CCO.NC1=C(C=O)ON1
Product: C/C(CCO)=N/[C@]1(N)NO[C@H]1C=O
Reaction energy: -0.71 ± 0.04 eV

* * *

Reactant: COC(=O)C/C=C(\[O-])F
Product: COC(=O)CC#C[O-].F
Reaction energy: 0.70 ± 0.03 eV

Reactant: COC(=O)C/C=C(\[O-])F
Product: O=C1CC([C-](O)F)CO1
Reaction energy: 1.47 ± 0.03 eV

Reactant: COC(=O)C/C=C(\[O-])F
Product: CO.O=C=C/C=C(\[O-])F
Reaction energy: 0.98 ± 0.03 eV

Reactant: COC(=O)C/C=C(\[O-])F
Product: COC1(O)C[C-]=C(F)O1
Reaction energy: 2.75 ± 0.03 eV